Loss of formic acid, calculated barrier and reaction energy (gas phase, no zero-point energy; products apart; closed-shell steps only)

(barrier, reaction energy; kcal/mol)
OCON/C(F)=N\O → N=C(F)NO.O=CO: 27.4 ± 2.1, -48.9 ± 0.6
CSNCNOC=O → CSNC=N.O=CO: 43.4 ± 0.6, -33.6 ± 0.6
C=C(CC)C(C)OCO → C/C=C(\C)CC.O=CO: 47.5 ± 0.4, -9.4 ± 0.4
OCON/C(F)=N\O → N/C(F)=N\O.O=CO: 57.8 ± 0.6, -55.0 ± 0.6
C=CN(C=O)CO → C=CN=C.O=CO: 67.9 ± 0.5, 18.7 ± 0.5
CCC(C)(C)C(C)OCO → CCC(C)(C)CC.O=CO: 89.5 ± 2.0, -9.8 ± 0.4